Isomers by computed energy, eV (gas phase, electronic energies; best shapes found; machine-learned potential)

isomer,energy
O=NOCC(F)(F)F,0.00
O=[N+]([O-])CC(F)(F)F,0.10 ± 0.02
O=NOC(F)(F)CF,0.32 ± 0.02
[O-]/[N+](O)=C/C(F)(F)F,0.74 ± 0.02
O=[N+]([O-])C(F)(F)CF,0.76 ± 0.02

isomer,energy
CC(C)(C)C[N+](=O)[O-],0.00
CC(C)(C)CON=O,0.09 ± 0.02
CC1(C)CON(O)C1,0.43 ± 0.03
CC(C)(C)/C=[N+](\[O-])O,0.57 ± 0.02
CC(C)(C)/C=[N+](/[O-])O,0.71 ± 0.02

isomer,energy
N#C/C(=C(/[S-])Cl)[N+]1=CC1,0.00
S=C(Cl)C1=NCC=N[C]1,0.26 ± 0.09
S=C(Cl)C1=C=NC2CN12,1.21 ± 0.09

isomer,energy
C[C@@H]1NCOP(C)[C@@H]1C,0.00
C=N[C@@H](C)[C@@H](C)P(C)O,0.36 ± 0.03
[CH]N[C@@H](C)[C@@H](C)P(C)O,1.74 ± 0.03

isomer,energy
C[C@@H]1C[C@](C)(Br)C1=O,0.00
C[C@@H]1C(=O)[C@H](C)[C@@H]1Br,0.04 ± 0.02
C=C(Br)C(=O)C(C)C,0.06 ± 0.02
C=CCC(C)(Br)C=O,0.20 ± 0.02
C[C@]1(Br)C[C@]1(C)C=O,0.38 ± 0.02
CC1=C(O)C(C)(Br)C1,0.41 ± 0.02

isomer,energy
CC#COC(N)=C=C=O,0.00
CC#COC#CC(N)=O,0.81 ± 0.03
CC1=[C-][O+]=C=C1C(N)=O,1.34 ± 0.09
C=C=C=[O+]/[C-]=C/C(N)=O,2.38 ± 0.09

isomer,energy
CC1=CN[C@@H](O)[C@@H]1C,0.00
C/C(=C/N)C(C)C=O,0.24 ± 0.02
C/C(=C/O)C(C)C=N,0.47 ± 0.02
CC(=C/N)/C(C)=C/O,0.53 ± 0.02
C=C(C=N)C(C)CO,0.57 ± 0.02
C/C(C=N)=C(\C)CO,0.57 ± 0.02
C=C1[C@@H](C)[C@@H](O)[C@@H]1N,1.02 ± 0.02

isomer,energy
CC1(OCO)CS1,0.00
C/C(=C\S)OCO,0.11 ± 0.02
C=C(CS)OCO,0.12 ± 0.02
CC(C=S)OCO,0.19 ± 0.02
C/C(C[S-])=[O+]\CO,2.03 ± 0.02

isomer,energy
C#C/C=C(/CC)CC(=C)C,0.00
CC[C@@]12C=C=CC[C@]1(C)C2,0.59 ± 0.02
CC[C@]12C=C=C[C@](C)(C1)C2,1.32 ± 0.02

isomer,energy
N/C=N/N=C(O)/C=N\O,0.00
N/C=N/NC(=O)CN=O,0.65 ± 0.03
N=CNNC(=O)CN=O,0.84 ± 0.03